Calculated reaction energies (gas phase, no zero-point energy; reactants and products apart; closed-shell steps only)

product, reaction energy (kcal/mol)

**S=C1OC2(S)NN12**
O=C(S)NN=C=S	-52.2 ± 0.5
O=C=S.SC1=NN1	-19.7 ± 0.5

**CBN(C)CC.CCCC#CS**
CCC/C(=C\S)B(C)N(C)CC	-44.8 ± 0.8

**CC1=C=N[C@H](O)[C@@H](C)C1=O**
C[C@@H](C#N)C(=O)[C@H](C)C=O	-37.3 ± 0.7

**CCC1(N)CCC1=N**
CC[C-]([NH3+])CCC#N	38.9 ± 0.6
C=C.NC1=C(N)CC1	32.2 ± 0.6
C=C.CCC(N)=C=N	36.9 ± 0.6
CCC(N)(C#N)CC	-19.6 ± 0.6
CCC(=N)C(=N)CC	-10.6 ± 0.6

**COC(CCO)C(=O)O**
COC1CCOC1(O)O	2.7 ± 0.4
COC1CCOC1=O.O	4.1 ± 0.4
C=O.OCCC=C(O)O	28.6 ± 0.4
C=CC(OC)C(=O)O.O	12.5 ± 0.4
COCCCO.O=C=O	-6.7 ± 0.4
C=O.COC(C)C(=O)O	17.2 ± 0.4

**CCC(C)(N)[SiH2]C**
CCC(C)([NH3+])[SiH-]C	51.6 ± 0.5
CC[C@H](C)[Si@H](C)N	-28.9 ± 0.5
C.CCC(=N)[SiH2]C	14.5 ± 0.5